Easiest reactions found, calculated (electronic energies, gas phase; products apart; ±0.9 kcal/mol)

{"reactant": "CS(=O)C(O)CC(=O)CC1CCC1", "reactions_kcal_mol": [{"product": "C=C(O)CC1CCC1.CS(=O)C=O", "reaction_energy": 34, "barrier": 39}, {"product": "[CH2-][S+](O)C(O)CC(=O)CC1CCC1", "reaction_energy": 29, "barrier": 52, "type": "[1,3] hydrogen shift"}, {"product": "CS(=O)C(O)/C=C(\\O)CC1CCC1", "reaction_energy": 10, "barrier": 67, "type": "[1,3] hydrogen shift"}]}